Easiest reactions found, calculated (gas phase, electronic energies; products apart; closed-shell steps only)

# C=C(C)C1=C(O)COC1
→ CC(C)=C1COCC1=O: Ea = 22.5 ± 0.4 kcal/mol, reaction energy -10.3 ± 0.4 kcal/mol  ([1,5] hydrogen shift)
→ C.C=C=C1COCC1=O: Ea = 77.8 ± 0.4 kcal/mol, reaction energy 26.0 ± 0.4 kcal/mol  (loss of methane)
→ C=C(C)C(=C=O)COC: Ea = 86.9 ± 0.4 kcal/mol, reaction energy 11.5 ± 0.4 kcal/mol
# C=C=C=C(N)C(=C)C(=C)C
→ C=C=C1CC(C(=C)C)=C1N: Ea = 33.0 ± 0.7 kcal/mol, reaction energy -5.7 ± 0.7 kcal/mol  (ring closure (ring of 4))
→ C=C(C)C1=C(N)C#CCC1: Ea = 41.3 ± 0.7 kcal/mol, reaction energy 15.7 ± 0.7 kcal/mol  (ring closure (ring of 6))
# C[Si](C)(C)C1=[NH+]C([N+](=O)[O-])C=C1
→ C[Si](C)(C)[N+]1=CC=CC1[N+](=O)[O-]: Ea = 74.4 ± 0.8 kcal/mol, reaction energy -14.4 ± 0.8 kcal/mol
# CCS[C@H](O)[C@@]1(C)CN1
→ CC1(C=O)CN1.CCS: Ea = 49.6 ± 0.6 kcal/mol, reaction energy 13.8 ± 0.6 kcal/mol
→ CCSC(O)/C(C)=N/C: Ea = 70.4 ± 0.6 kcal/mol, reaction energy -12.0 ± 0.6 kcal/mol